Partners for C=C(C)C1=CC(=O)NC1=O: lowest computed barriers found (gas phase, electronic energies; relative to separate molecules; ±0.8 kcal/mol)

| partner | products | barrier (kcal/mol) | reaction energy (kcal/mol) |
|---|---|---|---|
| formonitrile oxide | CC1(C2=CC(=O)NC2=O)CC=NO1 | 15 | -45 |
| hydrogen bromide | C/C(CBr)=C1/CC(=O)NC1=O | 26 | -19 |
| hydrogen chloride | CC(C)=C1C(=O)NC(=O)C1Cl | 30 | -15 |
| ammonia | C/C(CN)=C1/CC(=O)NC1=O | 32 | -12 |
| hydrogen fluoride | C=C(C)C1=CC(=O)NC1(O)F | 35 | 3 |
| hydrogen cyanide | C=C(C)C1=CC(=O)N=C1OC=N | 35 | 17 |
| formic acid | CC1=C2C(=O)NC(=O)[C@H]2[C@@H](O)OC1 | 35 | -10 |